Calculated barriers (gas phase, no zero-point energy; relative to separate molecules; closed-shell steps only)

C[C@@:1]12C[N:2]1[CH2:3][C@@H:4]2O>>C/[C:1](C[N:2]=[CH2:3])=[CH:4]\O
broken C1-N2, C3-C4
barrier 161 ± 2 kJ/mol

C[C@@:1]12C[N:2]1[CH2:3][C@@H:4]2O>>C/[C:1](C[N:2]=[CH2:3])=[CH:4]/O
broken C1-N2, C3-C4
barrier 264 ± 9 kJ/mol

O[C@H]1C[N:3]2C[C@@:2]12[CH3:1]>>OC1C[NH:3]C[C:2]1=[CH2:1]
broken C1-H4, C2-N3; formed N3-H4
barrier 274 ± 2 kJ/mol

C[C@@:1]12CN1C[C@@H:2]2[OH:3]>>C[CH:1]1CN1C[CH:2]=[O:3]
broken C1-C2, O3-H4; formed C1-H4
barrier 318 ± 2 kJ/mol

C[C@@]12CN1[CH2:1][C@@H:2]2[OH:3]>>CC12CN1[CH:1]=[CH:2]2.[OH2:3]
broken C1-H4, C2-O3; formed O3-H4
barrier 350 ± 2 kJ/mol

---

O/[C:4](Cl)=C1\OCN[N:3]1[N:2]=[NH:1]>>O[CH:4](Cl)C1=[N:3]NCO1.[N:1]#[N:2]
broken N1-H5, N2-N3; formed C4-H5
barrier 13 ± 3 kJ/mol

---

C1OC1C[CH:1]=[CH2:2].CC(=[O:3])[OH:4]>>CC([O:3][C@@H:1](C[C@@H]1CO1)[CH3:2])=[O:4]
broken O4-H5; formed C1-O3, C2-H5
barrier 139 ± 2 kJ/mol

C1OC1C[CH:1]=[CH2:2].CC(=[O:3])[OH:4]>>CC([O:3][CH2:2][CH2:1]CC1CO1)=[O:4]
broken O4-H5; formed C1-H5, C2-O3
barrier 168 ± 2 kJ/mol

C([CH2:1]C1CO1)=[CH2:2].C[C:3](O)=[O:4]>>C[C:3](O)([CH2:2]/C=[CH:1]/C1CO1)[OH:4]
broken C1-H5; formed C2-C3, H5-O4
barrier 175 ± 2 kJ/mol

C=CCC1CO1.O=[C:2]([CH3:1])[OH:3]>>C=CCC1CO1.O=[C:2]=[O:3].[CH4:1]
broken C1-C2, O3-H4; formed C1-H4
barrier 247 ± 2 kJ/mol

---

FC(F)C1[CH2:1][O:2]1.[PH3:3]>>FC(F)C([CH3:1])[O:2][PH2:3]
broken C1-O2, P3-H4; formed C1-H4, O2-P3
barrier 269 ± 9 kJ/mol

---

C1OC1[SiH3:1].[NH3:2]>>C1OC1[SiH2:1][NH2:2].[H:3][H:4]
broken Si1-H3, N2-H4; formed Si1-N2, H3-H4
barrier 180 ± 2 kJ/mol

[NH3:3].[SiH3][CH:2]1C[O:1]1>>[SiH3][CH:2](C[OH:1])[NH2:3]
broken O1-C2, N3-H4; formed O1-H4, C2-N3
barrier 194 ± 2 kJ/mol

C1O[CH:1]1[SiH3:2].[NH3:3]>>C1O[C-:1]1[SiH2:2][NH3+:3].[H:4][H:5]
broken C1-H4, Si2-H5; formed Si2-N3, H4-H5
barrier 290 ± 2 kJ/mol

---

C[CH:2]1C[O:1]1.[SH2:3]>>C[CH:2](C[OH:1])[SH:3]
broken O1-C2, S3-H4; formed O1-H4, C2-S3
barrier 184 ± 2 kJ/mol

---

CC(=[CH2:1])[NH:2][CH2:3]/C=[CH:4]/C>>CC([CH2:1][CH:4](C)C=[CH2:3])=[NH:2]
broken N2-C3; formed C1-C4
barrier 149 ± 2 kJ/mol

---

CC(C1=C([NH2:2])CC(O)(F)C1)=[CH2:1]>>CC(=C1CC(O)(F)CC1=[NH:2])[CH3:1]
broken N2-H3; formed C1-H3
barrier 123 ± 3 kJ/mol

C=C(C)C1=C(N)C[C:1]([OH:2])([F:3])C1>>C=C(C)C1=C(N)C[C:1](=[O:2])C1.[FH:3]
broken C1-F3, O2-H4; formed F3-H4
barrier 173 ± 3 kJ/mol

CC(C1=C(N)[CH2:2]C(O)(F)C1)=[CH2:1]>>CC(=C1CC(O)(F)[CH:2]=C1N)[CH3:1]
broken C2-H3; formed C1-H3
barrier 311 ± 3 kJ/mol

C=C(C)C1=C(N)C[C:1](F)([OH:2])[CH2:3]1>>C=C(C)/C(=C(\N)C[C:1](F)=[O:2])[CH3:3]
broken C1-C3, O2-H4; formed C3-H4
barrier 346 ± 3 kJ/mol

C=[C:1](C1=C([NH2:3])CC(O)(F)C1)[CH3:2]>>C=[C:1]=C1CC(O)(F)CC1=[NH:3].[CH4:2]
broken C1-C2, N3-H4; formed C2-H4
barrier 353 ± 3 kJ/mol